Loss of hydrogen chloride: 15 computed examples (gas phase, no zero-point energy; products apart; closed-shell steps only)

barrier, reaction energy in eV
N[C@H]1O[C@@]1(N)Cl>>Cl.N=CC(N)=O  0.18 ± 0.02  -0.85 ± 0.02
CCC(Cl)B(O)O>>C/C=C\B(O)O.Cl  2.27 ± 0.02  0.85 ± 0.02
C=CCC(Cl)CCCN>>C=C/C=C/CCCN.Cl  2.30 ± 0.03  0.67 ± 0.03
OCCCCCl>>C1CCOC1.Cl  2.32 ± 0.02  0.46 ± 0.02
C[Si](C)(C)C(Cl)CCCl>>C[Si](C)(C)/C=C/CCl.Cl  2.40 ± 0.03  0.82 ± 0.03
C#CCC(Cl)CCCC>>C#C/C=C/CCCC.Cl  2.44 ± 0.03  0.77 ± 0.03
CCC(Cl)CO>>CC/C=C/O.Cl  2.55 ± 0.02  0.79 ± 0.02
C#CCC(Cl)CCC(C)(C)C>>C#CC/C=C/CC(C)(C)C.Cl  2.63 ± 0.03  0.83 ± 0.03
C=C(C)CCCCl>>C=CCC(=C)C.Cl  2.63 ± 0.02  0.84 ± 0.02
CCCCCCl>>C=CCCC.Cl  2.64 ± 0.02  0.82 ± 0.02
C=CCCCC(Cl)Br>>C=CCC/C=C/Br.Cl  2.64 ± 0.02  0.75 ± 0.02
CCC(Cl)C(F)(F)F>>C/C=C/C(F)(F)F.Cl  2.88 ± 0.02  0.71 ± 0.02
CS(=O)(=O)CC[C@H](Cl)[C@@H]1CO1>>CS(=O)(=O)CC/C=C1\CO1.Cl  3.15 ± 0.03  1.09 ± 0.03
CP(C)CCC([SiH3])Cl>>CP(C)CCC=[SiH2].Cl  3.17 ± 0.03  1.58 ± 0.02
SCCCCl>>Cl.SC1CC1  3.39 ± 0.02  1.11 ± 0.02